Isomers by computed energy, kcal/mol (electronic energies, gas phase; best shapes found)

| isomer | energy |
|---|---|
| CN(C)C1=CCC2CN12 | 0.0 |
| CN(C)C#CCCC=N | 18.0 ± 0.6 |
| CN(C)C#CC/C=C/N | 20.8 ± 0.6 |
| CN(C)C#CCC1CN1 | 33.3 ± 0.6 |
| C=[N+](C)/[C-]=C/CC1CN1 | 61.2 ± 0.6 |

| isomer | energy |
|---|---|
| CC(=O)/C(=C\O)NSN | 0.0 |
| CC(=O)/C(CO)=N\SN | 4.6 ± 0.6 |
| C=C(O)/C(CO)=N\SN | 15.1 ± 0.6 |
| CC1(O)OC/C1=N/SN | 21.7 ± 0.6 |
| C/C([O-])=C(\CO)N[S+]=N | 31.4 ± 0.6 |

| isomer | energy |
|---|---|
| C[C@@H](O)[C@]1(Br)NC1=O | 0.0 |
| CC(O)/C(Br)=C1/NO1 | 47.2 ± 0.6 |
| C[C@@H](O)[C@@]1(Br)[C@H]2ON21 | 58.2 ± 0.6 |
| C[C@@H](O)[C@]1(Br)[C@@H]2ON21 | 61.6 ± 0.6 |

| isomer | energy |
|---|---|
| COCC1=CCCCS1 | 0.0 |
| COC/C=C/CCC=S | 22.0 ± 0.6 |
| C=CSC(C=C)COC | 24.7 ± 0.6 |

| isomer | energy |
|---|---|
| CCC1=CCC(C)=C1 | 0.0 |
| CCC1=CC(C)C=C1 | 2.3 ± 0.3 |
| C=C=C(/C=C/C)CC | 31.1 ± 0.3 |
| C#C/C(=C\CC)CC | 33.1 ± 0.3 |
| C=C1/C(=C/CC)C1C | 48.1 ± 0.3 |
| C=CC1C(C)=C1CC | 48.6 ± 0.3 |

| isomer | energy |
|---|---|
| C[C@@H]1NCS[C@H]1CCl | 0.0 |
| ClCC1CCNCS1 | 1.1 ± 0.6 |
| C=CC(CCl)SCN | 18.1 ± 0.6 |

| isomer | energy |
|---|---|
| CC1=CC(F)(N[SiH3])OC1 | 0.0 |
| C/C(=C/C(F)=N/[SiH3])CO | 9.0 ± 0.6 |
| CC(=C\O)/C=C(/F)N[SiH3] | 15.6 ± 0.6 |
| CC1(C/C(F)=N/[SiH3])CO1 | 20.5 ± 0.6 |

| isomer | energy |
|---|---|
| C[SiH](C)NC(N)(Cl)CO | 0.0 |
| CNC(Cl)(CO)N[SiH2]C | 16.7 ± 0.6 |
| C[SiH2]CNC(N)(Cl)CO | 30.6 ± 0.6 |

| isomer | energy |
|---|---|
| C=N/N=C(\S)C(=O)PC | 0.0 |
| C=NNC(=S)/C(O)=P/C | 0.2 ± 0.6 |
| C=N/N=C(S)/C(O)=P\C | 11.6 ± 0.7 |
| C/N=N\C(=S)C(=O)PC | 19.0 ± 0.6 |
| C#[N+]N/C(S)=C(/[O-])PC | 59.0 ± 0.6 |

| isomer | energy |
|---|---|
| CSC1=CCOC(N)C1 | 0.0 |
| CSC(/C=C/N)=C/CO | 13.5 ± 0.6 |
| CS/C(=C/CO)CC=N | 14.0 ± 0.6 |